Computed reactions, easiest found (gas phase, no zero-point energy; reactants and products apart)

{"reactant": "C[BH2-][NH2+]CCC", "reactions_kcal_mol": [{"product": "CBNCCC.[H][H]", "barrier": 40.8, "reaction_energy": -1.8, "error": 0.4, "type": "loss of hydrogen"}, {"product": "BNCCC.C", "barrier": 46.2, "reaction_energy": -7.6, "error": 0.4, "type": "loss of methane"}, {"product": "CBN.CCC", "barrier": 85.2, "reaction_energy": -21.4, "error": 0.5}]}


{"reactant": "C=C1COC1C.O=C(O)OCBr", "reactions_kcal_mol": [{"product": "C[C@@H]1OC[C@]1(C)OC(=O)OCBr", "barrier": 28.4, "reaction_energy": -21.9, "error": 0.8, "type": "addition"}, {"product": "C[C@@H]1OC[C@@H]1COC(=O)OCBr", "barrier": 51.6, "reaction_energy": -16.9, "error": 0.8, "type": "addition"}]}


{"reactant": "C=C(C#N)S/C(C)=C/S", "reactions_kcal_mol": [{"product": "CC(=C\\[S-])/[S+]=C(\\C)C#N", "barrier": 42.2, "reaction_energy": 18.8, "error": 0.7, "type": "[1,6] hydrogen shift"}, {"product": "C[C@@]1(C#N)S[C@@]1(C)C=S", "barrier": 45.9, "reaction_energy": -4.8, "error": 0.6}, {"product": "C=C=C=NC(S)C(C)=S", "barrier": 51.7, "reaction_energy": 43.7, "error": 0.6, "type": "[3,3] sigmatropic shift"}, {"product": "CC#CS.CC(=S)C#N", "barrier": 59.5, "reaction_energy": 36.0, "error": 0.6}, {"product": "C=C1SC(=C)C(S)C1=N", "barrier": 71.5, "reaction_energy": -3.7, "error": 0.6}]}


{"reactant": "N#CN(O)C(=C=S)C=S", "reactions_kcal_mol": [{"product": "ON=C=NSC#CC=S", "barrier": 36.2, "reaction_energy": 27.4, "error": 0.7, "type": "[3,3] sigmatropic shift"}, {"product": "N#CN/C(C#[S+])=C\\S[O-]", "barrier": 38.5, "reaction_energy": -32.4, "error": 2.1}, {"product": "N#CN=O.S=C=C=CS", "barrier": 42.2, "reaction_energy": 42.8, "error": 0.7}, {"product": "N#CC(=S)/C(C=S)=N/O", "barrier": 45.0, "reaction_energy": -19.7, "error": 2.1, "type": "[1,3] shift of a group"}, {"product": "OC1=NC(=S)C(C=S)=N1", "barrier": 52.7, "reaction_energy": -64.3, "error": 2.1}, {"product": "N#CN1OS[C]C1C=S", "barrier": 68.0, "reaction_energy": 33.4, "error": 0.7}]}